Easiest reactions found, calculated (gas phase, electronic energies; reactants and products apart; from a machine-learned potential)

C#[N+][O-].O=C(F)CC1CC1

| product | reaction energy (kJ/mol) | barrier (kJ/mol) | kind |
|---|---|---|---|
| FC1(CC2CC2)OC=NO1 | -130 ± 3 | 85 ± 3 | [3+2] cycloaddition |
| O/N=C\F.O=C=CC1CC1 | 44 ± 3 | 225 ± 3 |  |
| [O-]/[NH+]=C/O/C(F)=C/C1CC1 | 76 ± 3 | 265 ± 3 | addition |
| C#N.C=CCC(=O)F.C=O | -139 ± 3 | 299 ± 9 | loss of formaldehyde |

* * *

C#[N+][O-].CP(C)CC(=O)F

| product | reaction energy (kJ/mol) | barrier (kJ/mol) | kind |
|---|---|---|---|
| CP(C)C=C=O.O/N=C\F | 18 ± 3 | 205 ± 3 |  |

* * *

C#[N+][O-].O=C(F)CO

| product | reaction energy (kJ/mol) | barrier (kJ/mol) | kind |
|---|---|---|---|
| O=C(F)CO/C=N\O | -98 ± 2 | 136 ± 2 | addition |
| O=C(CO)O/N=C\F | -91 ± 2 | 171 ± 2 |  |
| C#N.O=C(F)COO | 38 ± 2 | 289 ± 2 |  |